Calculated reactions, lowest barriers found (gas phase, electronic energies; reactants and products apart)

reaction, reaction energy, barrier (kcal/mol)
C[C@@H]1C(=C=O)S[C@H]1O -> C[C@@H]1C(=S)C(=O)[C@@H]1O | -2 ± 1 | 33 ± 2
C[C@@H]1C(=C=O)S[C@H]1O -> C=CC(O)SC#CO | 32 ± 1 | 64 ± 1
FC/C(Cl)=C/[C@@H](Cl)C1=C[C@H]1F -> F.FC/C(Cl)=C/C(Cl)=C1C=C1 | 18 ± 1 | 55 ± 1
FC/C(Cl)=C/[C@@H](Cl)C1=C[C@H]1F -> Cl.F/C=C(Cl)\C=C\C1=CC1F | 10 ± 1 | 57 ± 1
FC/C(Cl)=C/[C@@H](Cl)C1=C[C@H]1F -> F/C=C(/Cl)[C@@H]1[C@@H](Cl)[C@@]12C[C@H]2F | -2 ± 1 | 65 ± 1
FC/C(Cl)=C/[C@@H](Cl)C1=C[C@H]1F -> FC[C@@H](Cl)[C@@H]1[C@@H](Cl)[C@]12C=C2F | 26 ± 1 | 75 ± 1
FC/C(Cl)=C/[C@@H](Cl)C1=C[C@H]1F -> Cl.FC=C=C[C@@H](Cl)C1=C[C@H]1F | 34 ± 1 | 80 ± 1
FC/C(Cl)=C/[C@@H](Cl)C1=C[C@H]1F -> C=C(Cl)/C=C(\Cl)C1=CC1F.F | 7 ± 1 | 80 ± 1
FC/C(Cl)=C/[C@@H](Cl)C1=C[C@H]1F -> C=C(Cl)/C=C(/Cl)C1=CC1F.F | 7 ± 1 | 83 ± 1
N=CN.[O-]c1n[s+]oc1F -> N[C@@H]1N[C@]2(F)OSN=C2O1 | -36 ± 1 | -8 ± 1
N=CN.[O-]c1n[s+]oc1F -> N=CNC1(F)OSN=C1O | -34 ± 1 | 1 ± 1
CC1(C)[C@@H](O)CCC[Si@@H]1O -> CC(C)=CCCC[SiH](O)O | -21 ± 1 | 41 ± 1
CC1(C)[C@@H](O)CCC[Si@@H]1O -> CC1(C)C=CCC[SiH]1O.O | 14 ± 1 | 68 ± 1
CC1(C)[C@@H](O)CCC[Si@@H]1O -> C=C(C)C(O)CCC[SiH2]O | 26 ± 1 | 81 ± 1
CC1(C)[C@@H](O)CCC[Si@@H]1O -> CC(C)=CCCC[Si-]=[OH+].O | 49 ± 1 | 83 ± 1
CC1(C)[C@@H](O)CCC[Si@@H]1O -> CCC[SiH](O)C(C)(C)C=O | 6 ± 1 | 88 ± 1
CC1(C)[C@@H](O)CCC[Si@@H]1O -> C[C@@H]1[C@@H](O)CCC[Si@@]1(C)O | -13 ± 1 | 94 ± 1